Computed reactions and their energies (gas phase, electronic energies; reactants and products apart; from a machine-learned potential, ±3 kJ/mol)

reaction, reaction energy (kJ/mol)
CCC(=O)CCPC>>CCC1(O)CCP1C  35
CCC(=O)CCPC>>CCC1CCP(C)O1  -71
CCC(=O)CCPC>>CC/C(O)=C/CPC  43
CCC(=O)CCPC>>C=C.CPCCC=O  139
C1=NCNCO1.CC(=O)OP>>CC(O)(OP)N1CN=COC1  1
C1=NCNCO1.CC(=O)OP>>C=NCNCOPOC(C)=O  -63
C1=NCNCO1.CC(=O)OP>>C[C@](O)(OP)[C@@H]1N=COCN1  -23
C=NC(SC)C(C)(C)N>>C/N=C/C(C)(C)N.C=S  101
C=NC(SC)C(C)(C)N>>C/N=C\SC.CC(C)=N  55
C=NC(SC)C(C)(C)N>>C/N=C/SC.CC(C)=N  47
C=NC(SC)C(C)(C)N>>CSC1NCNC1(C)C  -36
C=NC(SC)C(C)(C)N>>C=N[C-](SC)C(C)(C)[NH3+]  205
C=NC(SC)C(C)(C)N>>CS[C@H]1NCC[C@]1(C)N  -47
C=NC(SC)C(C)(C)N>>C=NCSC.CC(C)=N  81